Computed activation energies (gas phase, no zero-point energy; relative to separate molecules; from a machine-learned potential, ±3 kJ/mol)

# C#CCC(=O)SC.O=COO

| product | barrier (kJ/mol) |
|---|---|
| C#CCC(=O)S(C)=O.O=CO | 58 |
| C#C/C=C(/OC(O)OO)SC | 156 |
| C#CCC(O)(OOC=O)SC | 156 |
| C=C(CC(=O)SC)OOC=O | 192 |


# COCCC(=O)SC.O=COO

| product | barrier (kJ/mol) |
|---|---|
| COCCC(=O)S(C)=O.O=CO | 72 |
| COCCC(O)(OOC=O)SC | 160 |


# CSC(=O)CC(=O)O.Oc1ccccc1

| product | barrier (kJ/mol) |
|---|---|
| CSC(=O)CC(O)(O)C1C=CC=CC1=O | 148 |